Computed activation energies (gas phase, no zero-point energy; relative to separate molecules; closed-shell steps only)

C1=CC(=[NH:3])[CH2:4]O1.FC[C:2](Cl)=[NH:1]>>FC[C:2](Cl)([NH2:1])[NH:3]c1cco[cH:4]1
broken C4-H5; formed N1-H5, C2-N3
activation energy 108 ± 3 kJ/mol

C1=C[C:4](=[NH:3])CO1.F[CH2:2]C(Cl)=[NH:1]>>F/[CH:2]=C(/Cl)[NH:1][C:4]1([NH2:3])C=COC1
broken C2-H5; formed N1-C4, H5-N3
activation energy 141 ± 3 kJ/mol

FCC(Cl)=[NH:1].N=C1CO[CH:3]=[CH:2]1>>N=C1CO[CH:3](/[N:1]=C(\Cl)CF)[CH2:2]1
broken N1-H4; formed N1-C3, H4-C2
activation energy 208 ± 3 kJ/mol

C1=[CH:4]OCC1=[NH:3].FC[C:2](Cl)=[NH:1]>>FC[C@@:2]1(Cl)[NH:1][C@H:4]2C=C(CO2)[NH:3]1
formed N1-C4, C2-N3
activation energy 215 ± 3 kJ/mol

C1=C[C:3](=[NH:2])CO1.N=C(Cl)[CH2:1]F>>N=C(Cl)[C@@H:1](F)[C@:3]1([NH2:2])C=COC1
broken C1-H4; formed C1-C3, H4-N2
activation energy 222 ± 9 kJ/mol

C1=[CH:4]OCC1=[NH:3].FC[C:2](Cl)=[NH:1]>>FC[C@:2]1(Cl)[NH:1][C@H:4]2C=C(CO2)[NH:3]1
formed N1-C4, C2-N3
activation energy 229 ± 3 kJ/mol

---

CC(=C=[CH:1]N)C1=[N:2]C1>>C/C(C#[C:1]N)=C1\C[NH:2]1
broken C1-H3; formed N2-H3
activation energy 188 ± 3 kJ/mol

CC(C1=NC1)=[C:1]=C[NH2:2]>>C/C(C1=NC1)=[CH:1]\C=[NH:2]
broken N2-H3; formed C1-H3
activation energy 214 ± 2 kJ/mol

CC(=C=C[NH2:1])[C:2]1=N[CH2:3]1>>CC(=C=C[NH-:1])[C:2]#[N+][CH3:3]
broken N1-H4, C2-C3; formed C3-H4
activation energy 278 ± 2 kJ/mol

CC(C1=N[CH2:2]1)=[C:1]=CN>>CC(=C1N=[CH:2]\1)/[CH:1]=C/N
broken C2-H3; formed C1-H3
activation energy 295 ± 3 kJ/mol

CC(C1=N[CH2:2]1)=[C:1]=CN>>CC(=C1N=[CH:2]\1)/[CH:1]=C\N
broken C2-H3; formed C1-H3
activation energy 298 ± 3 kJ/mol

---

C[N:1]1[NH:2][C:3](=O)[CH:4]1F>>C/[N:1]=[CH:4]\F.O=[C:3]=[NH:2]
broken N1-N2, C3-C4
activation energy 177 ± 2 kJ/mol

C[N:1]1[NH:2][C:3](=O)[CH:4]1F>>C/[N:1]=[CH:4]/F.O=[C:3]=[NH:2]
broken N1-N2, C3-C4
activation energy 183 ± 2 kJ/mol

CN1C(F)C(=[O:2])[NH:1]1>>CN1C(F)C([OH:2])=[N:1]1
broken N1-H3; formed O2-H3
activation energy 275 ± 2 kJ/mol

C[N:1]1[NH:2][C:3](=O)[CH:4]1F>>C[N:1]=[NH:2].O=[C:3]=[CH:4]F
broken N1-C4, N2-C3
activation energy 286 ± 3 kJ/mol

---

C[C@@H]1N(C)[C@H:2]([N:3]=O)[S:1]1>>CC1[N+](C)=[CH:2][N:3]([O-])[S:1]1
broken S1-C2; formed S1-N3
activation energy 105 ± 2 kJ/mol

CN1[C@H](N=O)[S:2][C@@H:1]1C>>C/[N+](C(N=O)[S-:2])=[CH:1]\C
broken C1-S2
activation energy 115 ± 2 kJ/mol

CN1[C@H](N=O)[S:2][C@@H:1]1C>>C/[N+](C(N=O)[S-:2])=[CH:1]/C
broken C1-S2
activation energy 124 ± 2 kJ/mol

C[C@H]1S[C@@H:1](N=[O:2])[N:3]1[CH3:4]>>CC(S/[CH:1]=N/[OH:2])[N:3]=[CH2:4]
broken C1-N3, C4-H5; formed O2-H5
activation energy 157 ± 2 kJ/mol

C[C@H]1S[C@@H:1](N=[O:2])N1C>>CC1S/[C:1](=N\[OH:2])N1C
broken C1-H3; formed O2-H3
activation energy 258 ± 9 kJ/mol

---

C[O:1][C:2](C)(C#CSO)[OH:3]>>C[C:2](C#CSO)=[O:3].C[OH:1]
broken O1-C2, O3-H4; formed O1-H4
activation energy 177 ± 3 kJ/mol

C[C:3](O)(C#[C:4]SO)[O:2][CH3:1]>>C[C:3](O)=C=[CH:4]SO.[CH2:1]=[O:2]
broken C1-H5, O2-C3; formed C4-H5
activation energy 192 ± 3 kJ/mol

COC(C)(O)[C:1]#C[S:2][OH:3]>>COC(C)(O)[C:1](=C=[S:2])[OH:3]
broken S2-O3; formed C1-O3
activation energy 224 ± 3 kJ/mol

CO[C:1](C)([OH:2])[C:3]#CSO>>CO[C:1](C)=[O:2].OSC#[CH:3]
broken C1-C3, O2-H4; formed C3-H4
activation energy 241 ± 3 kJ/mol

CO[C:1](C)(C#[C:3]SO)[OH:2]>>CO[C:1](C)=C=[C:3](SO)[OH:2]
broken C1-O2; formed O2-C3
activation energy 254 ± 3 kJ/mol

C[O:1][C:2](O)(C#CSO)[CH3:3]>>C[OH:1].OSC#C[C:2](O)=[CH2:3]
broken O1-C2, C3-H4; formed O1-H4
activation energy 291 ± 3 kJ/mol

---

C[C:1]1(C)[CH2:2][O:3]C=C[O:4]1>>C(C=[O:4])=[O:3].C[C:1](C)=[CH2:2]
broken C1-O4, C2-O3
activation energy 233 ± 1 kJ/mol

C[C:1]1([CH3:2])CO[CH:3]=C[O:4]1>>C[C:1](CO[CH2:3]C=[O:4])=[CH2:2]
broken C1-O4, C2-H5; formed C3-H5
activation energy 247 ± 1 kJ/mol

C[C:1]1([CH3:2])COC=C[O:3]1>>C[C:1](CO/C=C\[OH:3])=[CH2:2]
broken C1-O3, C2-H4; formed O3-H4
activation energy 287 ± 1 kJ/mol

C[C:1]1(C)[CH2:2]O[CH:3]=C[O:4]1>>C[C:1](C)=[CH:2]O[CH2:3]C=[O:4]
broken C1-O4, C2-H5; formed C3-H5
activation energy 313 ± 1 kJ/mol